Computed reactant, transition state and product (electronic energies, gas phase; machine-learned potential, ±0.5 kcal/mol)

C/C(=C/O)C(C)(Cl)CN → C/C(C=O)=C(\C)CN.Cl (loss of hydrogen chloride)

21
reactant, positions in Å
C -1.9 0.0 0.9
C -0.8 -0.4 -0.1
C -1.3 -0.7 -1.3
O -0.6 -1.1 -2.4
C 0.6 -0.3 0.3
C 0.8 -0.5 1.8
Cl 1.7 -1.5 -0.6
C 1.2 1.1 -0.1
N 1.1 1.5 -1.5
H -2.9 0.0 0.5
H -1.9 -0.6 1.8
H -1.7 1.0 1.3
H -2.4 -0.7 -1.5
H 0.3 -1.3 -2.2
H 1.9 -0.5 2.0
H 0.3 0.2 2.4
H 0.5 -1.5 2.1
H 0.6 1.9 0.5
H 2.2 1.2 0.3
H 0.2 1.4 -1.9
H 1.8 1.0 -2.0

21
transition state, 22.0 kcal/mol above the reactant
C -2.0 -0.5 1.0
C -0.9 -0.2 -0.0
C -1.2 -0.6 -1.3
O -0.3 -1.0 -2.2
C 0.4 0.2 0.4
C 0.7 0.0 1.9
Cl 1.8 -1.8 -0.6
C 1.3 1.1 -0.3
N 1.1 1.5 -1.7
H -3.0 -0.6 0.5
H -1.8 -1.4 1.5
H -2.1 0.3 1.7
H -2.2 -0.7 -1.6
H 0.6 -1.3 -1.7
H 1.8 0.2 2.0
H 0.1 0.8 2.4
H 0.4 -0.9 2.2
H 1.1 2.1 0.3
H 2.3 0.8 -0.1
H 0.2 1.7 -1.9
H 1.4 0.7 -2.3

21
product, +8.4 kcal/mol relative to the reactant
C -1.8 -1.0 0.9
C -0.8 -0.4 0.0
C -0.9 -0.8 -1.4
O 0.0 -0.9 -2.2
C 0.2 0.4 0.5
C 0.3 0.7 1.9
Cl 2.5 -2.4 -0.8
C 1.2 1.2 -0.4
N 0.7 1.8 -1.6
H -2.7 -1.4 0.3
H -1.5 -1.9 1.4
H -2.2 -0.3 1.7
H -1.9 -1.1 -1.7
H 1.6 -1.7 -1.4
H 1.4 0.6 2.2
H 0.0 1.7 2.2
H -0.2 -0.0 2.6
H 1.6 1.9 0.3
H 2.0 0.5 -0.7
H -0.1 2.4 -1.4
H 0.4 1.2 -2.3

Changing bonds at start, saddle and product (Å; atoms numbered as listed): O4–H14 0.97, 1.07, 1.88; C5–Cl7 1.83, 2.69, 3.79; Cl7–H14 2.16, 1.73, 1.29


COCC(F)F → CO/C=C/F.F (loss of hydrogen fluoride)

12
reactant, positions in Å
C 1.2 -0.6 1.2
O 0.1 0.1 0.8
C -0.0 0.1 -0.6
C -1.3 0.8 -1.0
F -2.4 -0.0 -0.6
F -1.3 1.0 -2.3
H 1.2 -0.6 2.3
H 2.1 -0.2 0.9
H 1.2 -1.7 0.9
H -0.0 -0.9 -1.0
H 0.8 0.6 -1.0
H -1.4 1.7 -0.5

12
transition state, 72.1 kcal/mol above the reactant
C 1.2 -0.5 1.3
O 0.4 0.6 0.8
C 0.1 0.5 -0.6
C -1.2 0.8 -0.9
F -1.6 -1.1 -1.1
F -1.4 1.2 -2.2
H 1.3 -0.3 2.3
H 2.1 -0.6 0.7
H 0.6 -1.4 1.1
H -0.4 -0.7 -0.9
H 0.9 0.7 -1.3
H -2.0 1.0 -0.2

12
product, +18.4 kcal/mol relative to the reactant
C 1.2 -0.5 1.1
O 0.3 0.6 0.8
C 0.1 0.7 -0.5
C -1.1 1.2 -0.9
F -1.3 -2.0 -0.6
F -1.3 1.5 -2.2
H 1.4 -0.4 2.2
H 2.2 -0.3 0.6
H 0.8 -1.4 0.9
H -1.2 -1.1 -0.8
H 0.9 0.6 -1.2
H -1.9 1.4 -0.3

Changing bonds at start, saddle and product (Å; atoms numbered as listed): C3–H10 1.10, 1.31, 2.26; C4–F5 1.35, 1.96, 3.19; F5–H10 2.53, 1.31, 0.93